Calculated reactions, lowest barriers found (gas phase, no zero-point energy; relative to the pair in contact; products in contact; ±0.014 eV)

reaction, reaction energy, barrier (eV)
OCCC1=CC1.[O-]O -> OCCC1=[C-]C1.OO | -0.13 | 0.09
OCCC1=CC1.[O-]O -> OOCCC1=CC1.[OH-] | 0.22 | 1.36